Loss of water, calculated barrier (gas phase, no zero-point energy; closed-shell steps only)

barrier in kJ/mol
CC(=C=O)P(O)S | CC(=C=O)P=S.O | 138 ± 2
C=C(F)[C@](O)(S)S[C@@H](C)OC | C=C(F)C(=S)SC(C)OC.O | 185 ± 3
NC(N)(O)N=O | N=C(N)N=O.O | 221 ± 2
C=C(O)N(C)O | C=NC(=C)O.O | 227 ± 2
CC1C=C1P(N)O | CC1C=C1P=N.O | 239 ± 2
CC(O)(NN)C(=O)O | C/C(=N\N)C(=O)O.O | 245 ± 2
CC(N)=C=CC(C)(O)CN | C=C(C=C=C(C)N)CN.O | 291 ± 3
C=C(C)C(O)CN | C=C(C)/C=C/N.O | 314 ± 2
N#C[C@]1(Br)[C@@H](N)[C@@H]1O | N#CC1(Br)C=C1N.O | 322 ± 2
CC1=C(Br)C(O)C1 | C=C1CC=C1Br.O | 330 ± 2
O=CSCCC(O)CF | O.O=CSCC/C=C\F | 336 ± 3
O=CSCCC(O)CF | O.O=CSCC/C=C/F | 342 ± 3
C=C(O)/C(=C\C)CCC | C#C/C(=C\C)CCC.O | 347 ± 2
C[C@H](Cl)[C@]1(O)CO1 | C/C(Cl)=C1/CO1.O | 353 ± 2
C=C(O)CC(CC)OC | C=C=CC(CC)OC.O | 361 ± 2